Isomers by computed energy, kJ/mol (gas phase, electronic energies; best shapes found; machine-learned potential)

| isomer | energy |
|---|---|
| COC(Cl)(CCC#N)OC | 0 |
| COC(OC)C(Cl)CC#N | 27 ± 3 |
| COCC(Cl)(CC#N)OC | 41 ± 3 |
| COC(Cl)(OC)C1CC1=N | 169 ± 3 |

| isomer | energy |
|---|---|
| CC/C(=N\C(=N)SN)OC | 0 |
| CO[C@@H]1N=C(SN)N[C@H]1C | 6 ± 3 |
| C[C@@H]1N[C@@]2(SN)CO[C@@H]1N2 | 27 ± 3 |
| C=CC(/N=C(\N)SN)OC | 77 ± 3 |
| COC(C)/C=N\C(=N)SN | 79 ± 3 |
| C=CC(NC(=N)SN)OC | 80 ± 3 |

| isomer | energy |
|---|---|
| C=C1C=C(Cl)CCC1=C | 0 |
| C=C1CCC(Cl)=C=C1C | 168 ± 3 |
| CC1=C2CC2=C(Cl)CC1 | 194 ± 3 |
| C=C1CCC([C]Cl)=C1C | 223 ± 9 |

| isomer | energy |
|---|---|
| CC(N)[B-](C#N)(C#[O+])C=N | 0 |
| CC1[NH2+][B-]1(C=N)C(=O)C#N | 20 ± 3 |
| CC1[NH2+][B-]12C=NC(=N)C2=O | 42 ± 3 |
| CC1N[B-]1(C=N)C(=[OH+])C#N | 147 ± 3 |

| isomer | energy |
|---|---|
| C=C=CC(=O)SC | 0 |
| C=C=C(C)C(O)=S | 2 ± 2 |
| CC#CC(=O)SC | 6 ± 2 |
| C=C=C=C(O)SC | 113 ± 2 |

| isomer | energy |
|---|---|
| COC(CS(C)=O)(OC)SC | 0 |
| COC([CH-][S+](C)O)(OC)SC | 108 ± 3 |
| [CH2-][S+](O)CC(OC)(OC)SC | 125 ± 3 |
| CO[S+](C)CC([O-])(OC)SC | 131 ± 3 |